Calculated barriers for different R in [R]C(C)(OC)OC (gas phase, electronic energies; products apart; closed-shell steps only; lowest routes found; from a machine-learned potential)

R = ethynyl: C#CC(C)(OC)OC → C#CC(C)=O.COC

| R | barrier (kcal/mol) | reaction energy (kcal/mol) |
|---|---|---|
| bromo | 67.1 ± 0.6 | 7.1 ± 0.5 |
| fluoro | 70.7 ± 0.5 | 5.7 ± 0.5 |
| methylsulfonyl | 71.4 ± 0.7 | 10.1 ± 0.7 |
| dimethylphosphino | 72.5 ± 0.6 | 5.8 ± 0.6 |
| cyano | 73.5 ± 0.6 | 12.0 ± 0.6 |
| amino | 73.7 ± 0.5 | -3.3 ± 0.5 |
| methoxymethyl | 75.5 ± 0.4 | 8.3 ± 0.4 |
| methylthio | 76.1 ± 0.6 | -0.8 ± 0.6 |
| isopropenyl | 76.3 ± 0.4 | 6.1 ± 0.4 |
| silyl | 76.5 ± 0.5 | 9.9 ± 0.5 |
| difluoromethyl | 76.8 ± 0.6 | 11.1 ± 0.6 |
| ethynyl | 77.3 ± 0.3 | 8.3 ± 0.3 |
| H | 77.7 ± 0.2 | 12.5 ± 0.2 |